Loss of ketene: 8 computed examples (gas phase, no zero-point energy; products apart; closed-shell steps only; machine-learned potential)

barrier, reaction energy in kcal/mol
C=C(C)N(O)C(=C)O>>C=C=O.CC(C)=NO  37 ± 1  -2 ± 1
C=C(C)N(O)C(=C)O>>C=C(C)NO.C=C=O  38 ± 1  13 ± 1
C#CO/C(C)=C/C>>C=C=O.CC#CC  42 ± 1  -6 ± 1
C#CO/C(C)=C/C>>C=C=CC.C=C=O  45 ± 1  -2 ± 1
C=CC(CN)CC=O>>C/C=C/CN.C=C=O  69 ± 1  20 ± 1
CC(=O)[C@@]1(C#N)COC[C@H]1S>>C=C=O.N=C=C1COCC1S  76 ± 1  52 ± 1
O=CCC1(C=O)CCSCC1>>C=C=O.O=CC1CCSCC1  77 ± 2  21 ± 1
C=C(O)C(Br)(CC)NOC>>C=C=O.CCC(Br)NOC  95 ± 1  12 ± 1